Loss of formaldehyde, calculated reaction energy and barrier (gas phase, electronic energies; reactants and products apart; closed-shell steps only)

(reaction energy, barrier; kJ/mol)
- C=CC/C(C)=N\COC → C=CCC(C)N=C.C=O: 62 ± 3, 209 ± 3
- COC(C)(C)C1(C)CC1 → C=O.CCC(C)=C(C)C: 19 ± 2, 312 ± 2
- O=CCC=C(O)O → C=CC(=O)O.C=O: 36 ± 1, 252 ± 1
- COC(C)(C)C1(C)CC1 → C=O.CC(C)C1(C)CC1: 45 ± 2, 366 ± 8
- C=C(OC)C(CO)C(=O)CO → C=C(OC)C(C=O)CO.C=O: 120 ± 2, 417 ± 9
- C/N=N/C(C)(CO)CO → C=O.CN/N=C(\C)CO: 78 ± 3, 153 ± 3
- CC1(N2OO2)CO1.N=COCO → C=O.CC1(N2OO2)CO1.N=CO: 73 ± 4, 230 ± 4
- CC=C=C(CC)COC → C=C(/C=C\C)CC.C=O: -4 ± 2, 195 ± 2
- C=C(OC)C(CO)C(=O)CO → C=O.CO/C(C)=C\C(=O)CO: 80 ± 2, 180 ± 2
- COC(=O)C(C)(N)/N=C/CBr → C=O.CC(N)(C=O)/N=C/CBr: 139 ± 3, 332 ± 3
- CSN(C#CO)CO → C=O.CSNC#CO: 85 ± 2, 221 ± 2
- COCSC(F)Br → C=O.CSC(F)Br: 38 ± 2, 337 ± 2
- COC(C)([SiH3])C(=O)Br → C/C([SiH3])=C(/O)Br.C=O: 92 ± 2, 246 ± 2
- O=C1NP2OCC12 → C=O.[O-]C12C=P1=[NH+]2: 204 ± 2, 262 ± 2
- C=C(O)C(=O)N(C)CO → C=C(O)/C(O)=N\C.C=O: 142 ± 3, 135 ± 3